[1,4] shift of a group, calculated (gas phase, no zero-point energy; closed-shell steps only; machine-learned potential)

reaction energy, barrier in kcal/mol
CO/C(OC=O)=C(/C)S>>C[SH+]/C(C)=C(\[O-])OC=O  10.3 ± 0.6  47.7 ± 2.1
C=C(C)OPC>>CC/C(C)=[O+]\[PH-]  33.4 ± 0.5  75.7 ± 0.5
CNCC1CCCO1>>C[NH+]1CCCC([O-])C1  38.0 ± 0.6  75.6 ± 0.6
CN/N=C(/CCP)ON>>C[NH+](N)/N=C(\[O-])CCP  -26.0 ± 0.6  18.3 ± 2.1